Isomers by computed energy, kcal/mol (gas phase, electronic energies; best shapes found; ±0.2 kcal/mol)

O=C1CCCC1 < C1=COCCC1 < CCCC=C=O < C=CC(C)C=O < O=CC1CCC1 < OC=C1CCC1 < O[C@H]1[C@H]2CC[C@@H]12
0.0, 17.8, 21.7, 22.5, 26.8, 36.3, 45.8